Calculated reaction energies (gas phase, no zero-point energy; reactants and products apart; closed-shell steps only; machine-learned potential)

reaction, reaction energy (kJ/mol)
C[C@]1(F)C[C@@]1(F)/C(O)=C\N -> CC(C)(F)/C(F)=C(/O)C=N | -67 ± 3
C[C@]1(F)C[C@@]1(F)/C(O)=C\N -> CC(F)C/C(F)=C(\O)C=N | -54 ± 3
C/C=C(/C)OCCPC -> C=CPC.CCC(C)=O | 10 ± 3
C/C=C(/C)OCCPC -> CPCCC(C)C(C)=O | -91 ± 3
C/C=C(/C)OCCPC -> C/C=C/C.CPCC=O | 21 ± 3
C/C=C(/C)OCCPC -> CC#CC.CPCCO | 115 ± 3
CC(=N)C(C)N=O -> C/C=N\O.CC#N | -47 ± 2
CC(=N)C(C)N=O -> C=C([NH-])C(C)[NH+]=O | 136 ± 9
CC(=N)C(C)N=O -> CC1=NOC1(C)N | -44 ± 2
CC(=N)C(C)N=O -> C/C=N/O.C=C=N | 70 ± 2
CC(=N)C(C)N=O -> C/C=N/OC(C)=N | -82 ± 2
CC(=N)C(C)N=O -> C.CC(C#N)N=O | 33 ± 2
C=C=C(N)C(C)(C)O -> C=CC1(N)OC1(C)C | -20 ± 2
C=C=C(N)C(C)(C)O -> CC#CN.CC(C)=O | 58 ± 2
C=C=C(N)C(C)(C)O -> C=CC(=N)C(C)(C)O | -63 ± 2
C=C=C(N)C(C)(C)O -> C=C(C)O.CC#CN | 104 ± 2
C=C=C(N)C(C)(C)O -> C=C=CN.CC(C)=O | 59 ± 2
C=C=C(N)C(C)(C)O -> C.C=C=C(N)C(C)=O | 20 ± 2
C#C/C=C(/N)F.CC(Br)/C=C/O -> C[C@H](Br)[C@H]1C=C=C[C@@](N)(F)[C@@H]1O | -72 ± 4
C[C@@]1(F)ON[C@](C)(O)C1=S -> CC1=NOC(C)(F)C1=S.O | -5 ± 3
C[C@@]1(F)ON[C@](C)(O)C1=S -> CC(=O)C(=S)C(C)(F)ON | 41 ± 3
NC1C2=CCCP1CO2 -> C=C/C(=C/N)OCP=C | 36 ± 3
NC1C2=CCCP1CO2 -> N[C@H]1C(=O)[C@@H]2CCP1C2 | -201 ± 3
NC1C2=CCCP1CO2 -> N[C@H]1[C@H]2CCP3CO[C@]123 | 26 ± 3
NC1C2=CCCP1CO2 -> NP1COC2=CCCC21 | -159 ± 3
CC1=C(C)[C@]2(C)C[C@H]2NS1 -> CC(=S)/C(C)=C(\C)CC=N | -145 ± 3
C[C@H]1CO[C@@H](C)[C@H](N)C1=N -> C=C[C@H](N)C(=N)[C@@H](C)CO | 75 ± 3
C[C@H]1CO[C@@H](C)[C@H](N)C1=N -> C=C(C)C(=N)[C@@H](N)[C@H](C)O | 32 ± 3
C[C@H]1CO[C@@H](C)[C@H](N)C1=N -> CC[C@H](N)C(=N)[C@@H](C)C=O | 22 ± 3
C=COC(=C)C(C)=O -> C=C1OC(C)OC1=C | -32 ± 1
C=COC(=C)C(C)=O -> C#CC(C)=O.CC=O | 100 ± 1
C=COC(=C)C(C)=O -> C#C.CC(=O)C(C)=O | 89 ± 2
C=COC(=C)C(C)=O -> C=C=C(C)OCC=O | 86 ± 1
C=COC(=C)C(C)=O -> C=C1OCCOC1=C | 21 ± 1
N#COC1NC(=O)/C1=N\N=S -> N=C=O.O=C1N=C/C1=N/N=S | 22 ± 3
N#COC1NC(=O)/C1=N\N=S -> N#CO.O=C1N=C/C1=N/N=S | 125 ± 3
N#COC1NC(=O)/C1=N\N=S -> N#COC1N=C(O)/C1=N\N=S | 60 ± 3
ClCC1=NC1.N#CNOCO -> N=C(NOCO)N1C/C1=C\Cl | -81 ± 3
ClCC1=NC1.N#CNOCO -> N=C(NOCO)N1C=C1CCl | 28 ± 3
ClCC1=NC1.N#CNOCO -> N#CN(OCO)C1(CCl)CN1 | -116 ± 3
ClCC1=NC1.N#CNOCO -> ClCC1=NC1.N=C=NOCO | 22 ± 3